Computed reactions and their energies (gas phase, electronic energies; reactants and products apart; closed-shell steps only)

CC1(C)[CH:2]([NH:1]C)[CH2:3]1>>CC(C)(/[CH:2]=[N:1]/C)[CH3:3]
broken N1–H4, C2–C3; formed C3–H4
ΔE = -0.63 ± 0.02 eV


C[NH:1]/C=[CH:2]/CF.Cn1[nH]c(=O)s[c:3]1=[O:4]>>CN1NC(=O)S[C@:3]1([C@H:2](/C=[N:1]/C)CF)[OH:4]
broken N1–H5; formed C2–C3, H5–O4
ΔE = -0.12 ± 0.04 eV

C[NH:1]/C=[CH:2]/CF.Cn1[nH]c(=O)s[c:3]1=[O:4]>>CN1NC(=O)S[C@@H:3]1[O:4][C@H:2](/C=[N:1]/C)CF
broken N1–H5; formed C2–O4, H5–C3
ΔE = 0.56 ± 0.04 eV


CC1(O)BCCC([CH3:1])=C1[CH2:2][F:3]>>CC1(O)BCCC(=[CH2:1])C1=[CH2:2].[FH:3]
broken C1–H4, C2–F3; formed F3–H4
ΔE = 0.55 ± 0.03 eV


C[C:3](CNO)([O:2]C=[CH2:1])[CH3:4]>>C([CH3:1])=[O:2].C[C:3](CNO)=[CH2:4]
broken O2–C3, C4–H5; formed C1–H5
ΔE = 0.30 ± 0.03 eV

C=COC(C)(C)[CH2:1][NH:2][OH:3]>>C=COC(C)(C)[CH:1]=[NH:2].[OH2:3]
broken C1–H4, N2–O3; formed O3–H4
ΔE = -1.17 ± 0.03 eV

C=CO[C:1](C)(C)[CH2:2][NH:3][OH:4]>>C=CO[C:1](C)(C)[NH:3][CH2:2][OH:4]
broken C1–C2, N3–O4; formed C1–N3, C2–O4
ΔE = -1.52 ± 0.03 eV


C=[CH:3]C#[N:4].C[C:1](N)=[NH:2]>>C=[C:3]=C=[N:4][C:1](C)(N)[NH2:2]
broken C3–H5; formed C1–N4, N2–H5
ΔE = 1.31 ± 0.02 eV

C=[CH:4][C:3]#N.CC(=[NH:1])[NH2:2]>>C=[CH2:4].CC([NH:1][C:3]#N)=[NH:2]
broken N2–H5, C3–C4; formed N1–C3, H5–C4
ΔE = 0.61 ± 0.02 eV


C[CH2:4][CH:3]1CC[C:2]1=C=[CH2:1]>>C/[CH:4]=[CH:3]\CC[C:2]#C[CH3:1]
broken C2–C3, C4–H5; formed C1–H5
ΔE = -0.27 ± 0.01 eV

C[CH2:4][CH:3]1CC[C:2]1=C=[CH2:1]>>C/[CH:4]=[CH:3]/CC[C:2]#C[CH3:1]
broken C2–C3, C4–H5; formed C1–H5
ΔE = -0.31 ± 0.01 eV